Calculated reactions (gas phase, electronic energies; products apart; closed-shell steps only)

Cc1c[cH:1]c(C)nc1N=[O:2]>>CC1=C[CH:1]2C(C)=NC1=N[O:2]2
formed C1–O2
barrier 317 ± 9 kJ/mol, energy change 296 ± 9 kJ/mol

Cc1c[cH:3][c:2]([CH3:1])nc1N=O>>CC1=C[C@H:3]2[CH2:1][C@H:2]2N=C1N=O
broken C1–H4; formed C1–C3, C2–H4
barrier 375 ± 9 kJ/mol, energy change 158 ± 3 kJ/mol

* * *

CO[C@H:3](C)[C@@H:2](C[C@@H](C)N)[NH:1]C>>CO/[C:3](C)=[CH:2]/CC(C)N.C[NH2:1]
broken N1–C2, C3–H4; formed N1–H4
barrier 298 ± 3 kJ/mol, energy change 55 ± 3 kJ/mol

CO[C@H](C)[C@H:2]([NH:1]C)[CH2:3][C@@H](C)N>>CC(N)[CH3:3].COC(C)/[CH:2]=[N:1]/C
broken N1–H4, C2–C3; formed C3–H4
barrier 440 ± 3 kJ/mol, energy change 58 ± 3 kJ/mol

CN[C@@H]([C@@H](C)OC)[CH2:1][C@H:2](N)[CH3:3]>>CN[C@@H]([C@@H](C)OC)/[CH:1]=[CH:2]/N.[CH4:3]
broken C1–H4, C2–C3; formed C3–H4
barrier 465 ± 3 kJ/mol, energy change 61 ± 3 kJ/mol

CN[C@H:1](C[C@@H](C)N)[C@H:2](OC)[CH3:3]>>CN/[C:1](CC(C)N)=[CH:2]\OC.[CH4:3]
broken C1–H4, C2–C3; formed C3–H4
barrier 499 ± 3 kJ/mol, energy change 62 ± 3 kJ/mol

* * *

CS/[CH:4]=C(\C)[O:3][NH:2][CH2:1]C>>CS[CH2:4]C(C)=[O:3].C[CH:1]=[NH:2]
broken C1–H5, N2–O3; formed C4–H5
barrier 107 ± 3 kJ/mol, energy change -139 ± 3 kJ/mol

CS/C=C(\C)[O:4][NH:3][CH2:2][CH3:1]>>CS/C=C(\C)[O:4][CH2:2][NH:3][CH3:1]
broken C1–C2, N3–O4; formed C1–N3, C2–O4
barrier 328 ± 3 kJ/mol, energy change -118 ± 3 kJ/mol